Isomers, calculated energies in kcal/mol (gas phase, no zero-point energy; best shapes found; ±0.6 kcal/mol)

C=C/N=C1/CC=NCO1  0.0
C=C=NC1(C)C=NCO1  10.3
C=C=NC1CC=NCO1  14.4
C#C/N=C1/CCNCO1  24.5
C=C=N[C@]12C[C@H]1NCO2  33.5
C=C=NC1=CC1NCO  65.6

---

C=C(C)[C@@H]1CC[C@@H]1C=O  0.0
O=C[C@H]1CC[C@H]1C1CC1  8.5
C=CC(/C=C\O)C1CC1  14.8

---

CCC(C=N)C(=O)O  0.0
N[C@H]1CC[C@H]1C(=O)O  7.2
NC1CCC1=C(O)O  29.3

---

C/C=C/CC/C=C/C(C)=O  0.0
C/C=C\CC/C=C\C(C)=O  2.8
C=C[C@H]1CC[C@H]1CC(C)=O  7.6